Isomers, calculated energies in kcal/mol (gas phase, electronic energies; best shapes found; from a machine-learned potential, ±0.5 kcal/mol)

CCOC(=N)CC < C=C(N)COCC < CCOC1(N)CC1 < CCOC1([NH3+])[CH-]C1
0.0, 16.3, 24.3, 98.0